Isomers by computed energy, kcal/mol (electronic energies, gas phase; best shapes found; ±0.6 kcal/mol)

isomer,energy
CC(=O)CC(=O)S,0.0
C=C(C)OC(=O)S,8.2
C=C(C)OC(O)=S,14.0

isomer,energy
C=C1CN=C(CS)O1,0.0
C=C(O)CC(S)C#N,0.7
OC1CN=C(C=S)C1,1.8
C=C(O)C/N=C/C=S,19.6
C=C(O)CN=C=CS,30.4
C=C1CN=C([CH-][SH2+])O1,48.7

isomer,energy
CC1=NC=CC1O,0.0
C#C/N=C(\C)CO,30.7
C#CN/C(C)=C/O,39.2
CC1=[NH+][C-]=CC1O,52.2

isomer,energy
C/C=N\C#CCCF,0.0
CCN=C=C=CCF,8.9
CCN=C=C1CC1F,13.3